Easiest reactions found, calculated (gas phase, no zero-point energy)

CC1=C=NC(C)C=C1
  C/C=C\C=C(\C)C#N   barrier 42 ± 2 kJ/mol   ΔE -201 ± 2 kJ/mol  (ring opening)
  CC1=CCC(C)=N[C]1   barrier 182 ± 3 kJ/mol   ΔE 17 ± 2 kJ/mol  ([1,6] hydrogen shift)
  Cc1ccc(C)nc1   barrier 207 ± 2 kJ/mol   ΔE -314 ± 2 kJ/mol  ([1,5] hydrogen shift)
  CC1=C[C@H]2C1=N[C@@H]2C   barrier 209 ± 2 kJ/mol   ΔE 91 ± 2 kJ/mol  (ring closure (ring of 4))
  C[C-]1C=CC(C)C#[N+]1   barrier 258 ± 9 kJ/mol   ΔE 42 ± 2 kJ/mol  (hydrogen shift)